Addition, calculated barrier and reaction energy (electronic energies, gas phase; relative to separate molecules; closed-shell steps only)

barrier, reaction energy in eV
C=CPC.O=C=CC(F)=S>>C/P=C/C/C(O)=C/C(F)=S  0.80 ± 0.03  -1.23 ± 0.03
C=COPCC.SCC1=C(Br)NO1>>CCPO[C@@H](C)[C@@]1(CS)ON=C1Br  1.00 ± 0.04  -1.81 ± 0.04
C=C(F)C(=S)C1=NOO1.C[SiH2]CC=O>>C[SiH2]CC(=O)S/C(C1=NOO1)=C(\C)F  1.09 ± 0.05  -1.54 ± 0.04
C1=COOOC1.O=C(O)OCO>>O=C(OCO)OC1CCOOO1  1.27 ± 0.02  -0.76 ± 0.02
CSPCN.O=C=C=C=S>>CSPCNC(=O)C=C=S  1.49 ± 0.03  -1.16 ± 0.03
CC/C(O)=N\O.N/C=N/CCl>>CC/C(O)=N\OC(N)NCCl  1.77 ± 0.03  -0.29 ± 0.03
CCN1CN1.NCC1=C(N=S)OO1>>CCN1N[C@@H]1S/N=C1/OO[C@H]1CN  1.78 ± 0.10  -1.85 ± 0.10
CNOCF.COC(S)C#N>>COC(S)C(=N)N(C)OCF  2.08 ± 0.03  -0.64 ± 0.03
C=NCN(C)C.O/C=C/C(F)=S>>CN(C)C/N=C\C(O)/C=C(\F)S  2.80 ± 0.04  -0.29 ± 0.04
C=COC(=O)Cl.CC(C)OCBr>>C=CO[C@@](O)(Cl)[C@H](Br)OC(C)C  3.77 ± 0.04  -0.04 ± 0.04